Substitution at carbon, calculated (gas phase, electronic energies; relative to separate molecules; products in contact; closed-shell steps only; from a machine-learned potential)

barrier, reaction energy in eV
CN.O/C=C\Br → C[NH2+]/C=C\O.[Br-]: 1.70 ± 0.02, -0.80 ± 0.02
CN(C)C.O/C=C\Br → C[N+](C)(C)/C=C\O.[Br-]: 1.52 ± 0.02, -0.27 ± 0.02
C#[N+][O-].CN(C)/C=C/O → C#[N+]OC.C[N-]/C=C/O: 3.35 ± 0.09, 2.12 ± 0.09
C=[N+](C)[O-].O/C=C\Cl → C=[N+](C)O/C=C/O.[Cl-]: 1.90 ± 0.03, 0.75 ± 0.02
CN.O/C=C\Br → C[NH2+]/C=C/O.[Br-]: 1.65 ± 0.02, 0.29 ± 0.02